CC(=O)O with 28 partners: lowest computed barriers found (gas phase, electronic energies; relative to separate molecules; closed-shell steps only; from a machine-learned potential)

| partner | products | barrier (kcal/mol) | reaction energy (kcal/mol) |
|---|---|---|---|
| nitrone | CC(=O)OCN(C)O | -2 ± 1 | -13 ± 1 |
| phosphaethene | CPOC(C)=O | 13 ± 1 | -33 ± 1 |
| pyridine | CC(=O)OC1C=CC=CN1 | 16 ± 1 | 8 ± 1 |
| hydroxyborane | CC1(O)O[BH2-][OH+]1 | 18 ± 1 | 15 ± 1 |
| methyl vinyl ether | COC(C)OC(C)=O | 24 ± 1 | -19 ± 1 |
| hydrazoic acid | CC(O)(O)N=[N+]=[N-] | 28 ± 1 | 3 ± 1 |
| methyl azide | CN1N=NOC1(C)O | 30 ± 1 | 15 ± 1 |
| hydrogen fluoride | CC(O)(O)F | 33 ± 1 | 1 ± 1 |
| dimethylamine | CN(C)C(C)(O)O | 33 ± 1 | 1 ± 1 |
| cyclopentadiene | CC(=O)OC1C=CCC1 | 33 ± 1 | -12 ± 1 |
| phenol | CC(O)(O)C1C=CC=CC1=O | 33 ± 1 | 18 ± 1 |
| methyl hydroperoxide | COOC(C)(O)O | 35 ± 1 | -2 ± 1 |
| hydrogen peroxide | CC(O)(O)OO | 35 ± 1 | -3 ± 1 |
| 2-methoxybutadiene | COC1=CCOC(C)(O)C1 | 35 ± 1 | -8 ± 1 |
| isoprene | C=C(C)C(C)OC(C)=O | 36 ± 1 | -14 ± 1 |
| methanol | COC(C)(O)O | 37 ± 1 | 0 ± 1 |
| imidazole | CC(=O)OC1CN=CN1 | 37 ± 1 | 2 ± 1 |
| ethanol | CCOC(C)(O)O | 37 ± 1 | 0 ± 1 |
| hydrazine | CC(O)(O)NN | 38 ± 1 | -1 ± 1 |
| furan | CC(=O)OC1CC=CO1 | 38 ± 1 | -2 ± 1 |
| hydrogen sulfide | CC(O)(O)S | 39 ± 1 | 7 ± 1 |
| silane | CC(O)O[SiH3] | 40 ± 1 | -24 ± 1 |
| ammonia | CC(N)(O)O | 41 ± 1 | 4 ± 1 |
| water | CC(O)(O)O | 42 ± 1 | 4 ± 1 |
| phosphine | CC(O)(O)P | 56 ± 1 | 6 ± 1 |
| nitric acid | O=C(O)CON(O)O | 64 ± 2 | 11 ± 1 |
| trimethylphosphine | CP(C)CC(C)(O)O | 79 ± 1 | 1 ± 1 |
| trimethylamine | CN(C)CC(C)(O)O | 81 ± 1 | -2 ± 1 |